Easiest reactions found, calculated (electronic energies, gas phase; reactants and products apart; closed-shell steps only; from a machine-learned potential)

# CCC1=C(C=N)OC1

| product | barrier (kcal/mol) | reaction energy (kcal/mol) |
|---|---|---|
| C=C(CC)C(=O)C=N | 29.5 ± 0.6 | -22.4 ± 0.6 |
| C/C=C1/CO/C1=C/N | 50.2 ± 0.6 | 3.5 ± 0.6 |
| CC[C@H]1CO[C@@]12C=N2 | 77.1 ± 2.1 | 17.5 ± 0.6 |
| C=O.CCC#CC=N | 77.3 ± 0.6 | 21.7 ± 0.6 |

# CN[SiH2]SC(C)N

| product | barrier (kcal/mol) | reaction energy (kcal/mol) |
|---|---|---|
| CC=N.CN[SiH2]S | 35.9 ± 0.5 | 16.1 ± 0.5 |
| CC(N)=S.CN[SiH3] | 56.6 ± 0.5 | 28.8 ± 0.5 |
| C=CS[SiH2]NC.N | 74.9 ± 0.5 | 17.7 ± 0.5 |
| C.CN[SiH2]SC=N | 84.9 ± 2.1 | 15.5 ± 0.5 |

# C=C(BCC)C(C)CC

| product | barrier (kcal/mol) | reaction energy (kcal/mol) |
|---|---|---|
| CCB1C[C@H]1[C@H](C)CC | 54.9 ± 0.6 | 11.4 ± 0.6 |
| C=C[C@H](C)[C@@H](C)BCC | 73.1 ± 0.6 | 4.0 ± 0.6 |
| C=CC(CC)CBCC | 73.6 ± 0.6 | 3.9 ± 0.6 |
| CC[C@H](C)[C@@H]1BCCC1 | 84.2 ± 0.6 | -12.3 ± 0.6 |

# Br[C@]12N[C@H]1OO2.CC(C)C=C=O

| product | barrier (kcal/mol) | reaction energy (kcal/mol) |
|---|---|---|
| CC(C)/C=C(/[O-])O/C(Br)=[NH+]/C=O | 12.1 ± 2.3 | -83.7 ± 2.2 |

# OCCC1=CCC1

| product | barrier (kcal/mol) | reaction energy (kcal/mol) |
|---|---|---|
| C=CC(=C)CCO | 37.5 ± 0.3 | -9.5 ± 0.3 |
| C=C1CCC1.C=O | 44.9 ± 0.3 | 19.7 ± 0.3 |
| C=CC1=CCC1.O | 68.2 ± 0.3 | 8.8 ± 0.3 |
| C1CC2(C1)CCO2 | 70.5 ± 0.3 | 3.6 ± 0.3 |
| CCC=C=CCO | 80.0 ± 2.0 | 4.9 ± 0.3 |
| C1C[C@H]2CC[C@@H]2O1 | 81.5 ± 0.3 | 13.1 ± 0.3 |
| C#CCCO.C=C | 81.6 ± 2.0 | 31.9 ± 0.3 |
| C=O.CC1=CCC1 | 92.4 ± 0.3 | 19.0 ± 0.3 |

# BrC1C=C[C]S1.ClC1C2[BH2-][S+]12

| product | barrier (kcal/mol) | reaction energy (kcal/mol) |
|---|---|---|
| BS[C@H]1[C@@H](Cl)[C@]12C=C[C@H](Br)S2 | 14.4 ± 0.8 | -66.4 ± 0.8 |

# CNC(CCO)=C(Cl)Cl

| product | barrier (kcal/mol) | reaction energy (kcal/mol) |
|---|---|---|
| C=C(NC)C(Cl)Cl.C=O | 35.9 ± 0.6 | 19.2 ± 0.6 |
| C=CC(NC)=C(Cl)Cl.O | 68.2 ± 0.6 | 11.0 ± 0.6 |
| CN[C@]1(C(Cl)Cl)C[C@@H]1O | 70.6 ± 0.8 | 7.4 ± 0.6 |
| C=O.CNC(C)=C(Cl)Cl | 93.4 ± 0.6 | 18.3 ± 0.6 |

# C=C1CC12CN2.CC1(S)C=CN1

| product | barrier (kcal/mol) | reaction energy (kcal/mol) |
|---|---|---|
| C[C@]1([C@@H]2C=N[C@]2(C)S)C[C@]12CN2 | 27.8 ± 0.8 | -48.8 ± 0.8 |
| C[C@]1(S)N=C[C@H]1C[C@H]1C[C@@]12CN2 | 29.7 ± 0.8 | -43.4 ± 0.8 |

# CNC/C(CCl)=C(\Br)OC

| product | barrier (kcal/mol) | reaction energy (kcal/mol) |
|---|---|---|
| C=NCC(=C)C(Br)OC.Cl | 42.1 ± 0.7 | 13.9 ± 0.7 |
| CO/C=C(\CCl)CNCBr | 45.0 ± 0.7 | -8.0 ± 0.7 |

# FC1C=C(c2ccco2)C1

| product | barrier (kcal/mol) | reaction energy (kcal/mol) |
|---|---|---|
| C=C(/C=C/F)c1ccco1 | 31.2 ± 0.7 | -4.2 ± 0.7 |
| C1=CC(c2ccco2)=C1.F | 72.0 ± 0.7 | 48.1 ± 0.7 |
| F[C@H]1CC2=C3C=C[C@@H](O3)[C@@H]21 | 82.2 ± 0.7 | 71.2 ± 0.7 |

# NCC1=CC([SiH3])C1

| product | barrier (kcal/mol) | reaction energy (kcal/mol) |
|---|---|---|
| C=C(/C=C\[SiH3])CN | 32.0 ± 0.5 | -9.4 ± 0.5 |
| NC[C@H]1C[C@@H]2[SiH2][C@H]12 | 54.8 ± 0.5 | 8.7 ± 0.5 |
| N/C=C1\C=CC1.[SiH4] | 71.4 ± 0.6 | 26.8 ± 0.5 |
| C=C1C=C([SiH3])C1.N | 72.3 ± 0.5 | 11.8 ± 0.5 |
| [SiH3][C@@H]1C[C@]2(CN2)C1 | 81.9 ± 0.5 | 9.3 ± 0.5 |

# CC(=O)/C=C/S.CNN(S)CN

| product | barrier (kcal/mol) | reaction energy (kcal/mol) |
|---|---|---|
| C/C(O)=C/C(S)CNN(S)CN | 52.4 ± 0.8 | -8.6 ± 0.8 |
| C.CNN(S)CNC(=O)/C=C/S | 71.8 ± 0.8 | -12.3 ± 0.8 |